Computed reactions, easiest found (electronic energies, gas phase; products apart; ±0.4 kcal/mol)

product, barrier, reaction energy (kcal/mol)

CC[C@@H]1C(=O)C[C@]1(O)CC
C=C(O)C(CC)C(=O)CC	33.5	-4.9
C=C=O.CC/C=C(/O)CC	39.1	+23.9  (retro-[2+2] cycloaddition)
C=C(O)CC.CCC=C=O	40.4	+24.3  (retro-[2+2] cycloaddition)
C=C.CCC1(O)C=C(O)C1	68.7	+40.2  (loss of ethylene)
CCCC(=O)CC(=O)CC	74.3	-15.8
C/C=C1\CC(=O)C1CC.O	75.2	+15.7  (loss of water)
CC[C@@H]1C(O)=C[C@]1(O)CC	80.1	+15.0  ([1,3] hydrogen shift)
CC.CCC1C(=O)CC1=O	92.5	+14.1  (loss of ethane)